Calculated reactions, lowest barriers found (electronic energies, gas phase; products apart, ions in contact; closed-shell steps only; machine-learned potential)

# C#CSC(C)NC
  C/C=N/C.C=C=S   barrier 0.92 ± 0.02 eV, energy change 0.21 ± 0.02 eV
  C/C=N\C.C=C=S   barrier 1.01 ± 0.02 eV, energy change 0.36 ± 0.02 eV
  C#C[S-].C/C=[NH+]\C   barrier 1.15 ± 0.02 eV, energy change 0.86 ± 0.02 eV
  C=C=S.C=CNC   barrier 1.38 ± 0.02 eV, energy change 0.40 ± 0.02 eV

* * *

# C#C/C(=N\C(C)C)C(C)O
  C=C=C(N=C(C)C)C(C)O   barrier 1.84 ± 0.03 eV, energy change -0.02 ± 0.03 eV
  CC=C=C(/N=C/C)C(C)O   barrier 3.29 ± 0.03 eV, energy change 0.05 ± 0.03 eV
  C=C1OC(C)/C1=N/C(C)C   barrier 3.51 ± 0.03 eV, energy change -0.26 ± 0.03 eV
  CC=C=C(/N=C\C)C(C)O   barrier 3.53 ± 0.03 eV, energy change 0.18 ± 0.03 eV

* * *

# CCC(=N)C(=S)CC
  C=C.CCC(S)=C=N   barrier 2.71 ± 0.02 eV, energy change 1.78 ± 0.02 eV
  C/C=C(\S)C(=N)CC   barrier 2.74 ± 0.03 eV, energy change -0.01 ± 0.02 eV
  CCC#N.CCC=S   barrier 2.84 ± 0.09 eV, energy change 0.43 ± 0.02 eV
  C=C.CCC(N)=C=S   barrier 3.04 ± 0.02 eV, energy change 1.76 ± 0.02 eV
  C/C=C(\N)C(=S)CC   barrier 3.05 ± 0.02 eV, energy change -0.09 ± 0.02 eV
  CC/C(N)=C1\SC1C   barrier 3.15 ± 0.09 eV, energy change 0.49 ± 0.02 eV
  CCNC(=C=S)CC   barrier 4.10 ± 0.09 eV, energy change 0.84 ± 0.02 eV

* * *

# C=C(O)[C@@H](C)[Si@](C)(N)C[SiH3]
  C/C=C(/C)O.C/[Si](N)=C/[SiH3]   barrier 2.19 ± 0.03 eV, energy change 1.95 ± 0.03 eV
  CC(=O)[C@@H](C)[Si@](C)(N)C[SiH3]   barrier 2.38 ± 0.03 eV, energy change -0.49 ± 0.03 eV
  C=C[C@@H](C)[Si@](C)(N)C[SiH2]O   barrier 2.76 ± 0.03 eV, energy change -1.55 ± 0.03 eV
  C=C(CC)O[Si](C)(N)C[SiH3]   barrier 3.22 ± 0.03 eV, energy change -1.07 ± 0.03 eV
  C#C[C@@H](C)[Si@](C)(N)C[SiH3].O   barrier 3.68 ± 0.03 eV, energy change 1.34 ± 0.03 eV

* * *

# [C-]1=CCP=[NH+]1
  [C-]1=CC=[PH]=[NH+]1   barrier 0.33 ± 0.02 eV, energy change -0.65 ± 0.02 eV
  [C]1CC=PN1   barrier 0.55 ± 0.02 eV, energy change -0.83 ± 0.02 eV
  C=CC1=PN1   barrier 2.03 ± 0.09 eV, energy change -0.27 ± 0.02 eV

* * *

# COC(C)C(=O)N/C=C\N
  CO[C@@H](C)[C@@H](O)/N=C\C=N   barrier 3.20 ± 0.03 eV, energy change 1.31 ± 0.03 eV
  CO/C(C)=C([O-])\[NH+]=C\CN   barrier 3.85 ± 0.03 eV, energy change 1.74 ± 0.03 eV
  CCOC.N/C=C\N=C=O   barrier 3.93 ± 0.03 eV, energy change 0.89 ± 0.03 eV
  CCOC.O=c1[nH]cc[nH]1   barrier 4.29 ± 0.03 eV, energy change 0.05 ± 0.03 eV